Calculated start, saddle point and product (gas phase, no zero-point energy; from a machine-learned potential, ±0.4 kcal/mol)

C=C1COC(C)OC1=C → CC1OCC2=C(CC2)O1 (ring closure (ring of 4))

19
reactant, positions in Å
C -0.348 -0.780 2.361
C -0.441 -0.219 1.153
C -1.463 -0.673 0.139
O -1.066 -0.346 -1.189
C 0.323 -0.299 -1.314
C 0.679 -0.118 -2.760
O 0.838 0.817 -0.604
C 0.453 0.868 0.710
C 0.869 1.877 1.479
H -1.023 -1.571 2.660
H 0.398 -0.457 3.071
H -2.412 -0.164 0.305
H -1.625 -1.751 0.226
H 0.763 -1.211 -0.892
H 1.757 -0.023 -2.864
H 0.332 -0.972 -3.334
H 0.200 0.785 -3.133
H 0.529 1.955 2.498
H 1.526 2.634 1.078

19
transition state, 42.5 kcal/mol above the reactant
C -0.258 -0.282 2.483
C -0.447 -0.260 1.064
C -1.325 -0.982 0.096
O -1.050 -0.448 -1.202
C 0.320 -0.255 -1.424
C 0.536 0.067 -2.872
O 0.819 0.848 -0.654
C 0.403 0.705 0.628
C 0.785 1.513 1.740
H -1.092 -0.384 3.173
H 0.698 -0.581 2.880
H -2.386 -0.812 0.276
H -1.145 -2.062 0.099
H 0.869 -1.147 -1.097
H 1.586 0.289 -3.046
H 0.237 -0.778 -3.486
H -0.063 0.934 -3.137
H 0.010 2.071 2.238
H 1.790 1.916 1.831

19
product, 8.9 kcal/mol relative to the reactant
C -0.191 0.063 2.483
C -0.424 -0.313 1.030
C -1.180 -1.181 0.092
O -1.015 -0.595 -1.210
C 0.301 -0.201 -1.485
C 0.384 0.207 -2.925
O 0.716 0.927 -0.689
C 0.379 0.652 0.587
C 0.748 1.206 1.930
H -1.060 0.425 3.031
H 0.336 -0.675 3.087
H -2.253 -1.185 0.275
H -0.830 -2.219 0.082
H 0.984 -1.019 -1.229
H 1.391 0.547 -3.156
H 0.130 -0.637 -3.561
H -0.319 1.017 -3.106
H 0.397 2.215 2.142
H 1.795 1.116 2.215

Changing bonds at start, saddle and product (Å; atoms numbered as listed): C1-C9 3.05, 2.20, 1.58


C=CN(C)CCl → C=CCl.C=NC

14
reactant, positions in Å
C 0.703 1.309 1.443
C -0.191 1.025 0.491
N -0.082 0.053 -0.505
C -1.320 -0.595 -0.901
C 1.067 -0.745 -0.545
Cl 1.134 -2.050 0.759
H 0.519 2.144 2.099
H 1.601 0.730 1.596
H -1.104 1.601 0.413
H -2.084 0.162 -1.058
H -1.162 -1.128 -1.836
H -1.670 -1.304 -0.145
H 1.959 -0.151 -0.391
H 1.113 -1.299 -1.474

14
transition state, 60.9 kcal/mol above the reactant
C 0.928 1.141 1.510
C -0.121 0.387 1.089
N -0.029 -0.198 -0.512
C -1.125 -0.965 -1.079
C 1.004 0.114 -1.168
Cl -0.320 -1.432 1.831
H 0.704 2.107 1.935
H 1.906 0.717 1.680
H -1.120 0.801 1.109
H -2.047 -0.413 -0.909
H -0.971 -1.111 -2.146
H -1.191 -1.916 -0.560
H 1.725 0.741 -0.647
H 1.139 -0.221 -2.187

14
product, 21.4 kcal/mol relative to the reactant
C 1.085 1.171 2.848
C 0.712 0.283 1.936
N -0.444 -0.045 -1.171
C -1.597 -0.767 -1.673
C 0.609 -0.076 -1.873
Cl 1.015 -1.411 2.123
H 0.869 2.216 2.681
H 1.595 0.883 3.754
H 0.197 0.510 1.012
H -2.430 -0.074 -1.770
H -1.413 -1.251 -2.637
H -1.882 -1.520 -0.940
H 1.494 0.442 -1.519
H 0.674 -0.608 -2.825

Bond lengths, start to saddle to product (Å; atoms in order): C2-N3 1.40, 1.71, 3.33; C5-Cl6 1.85, 3.62, 4.23; C2-Cl6 3.36, 1.97, 1.73


C[C@H]1N=CO[C@]1(N)Cl → CC1N=COC1=N.Cl (loss of hydrogen chloride)

15
reactant, positions in Å
C 1.550 0.493 0.568
C 0.324 0.691 -0.305
N 0.585 0.157 -1.649
C -0.132 -0.877 -1.757
O -0.958 -1.218 -0.722
C -0.911 -0.120 0.156
N -0.907 -0.593 1.480
Cl -2.418 0.889 -0.218
H 2.394 0.992 0.097
H 1.779 -0.563 0.678
H 1.399 0.921 1.558
H 0.073 1.745 -0.381
H -0.163 -1.551 -2.598
H -1.711 -1.184 1.644
H -0.934 0.174 2.137

15
transition state, 19.5 kcal/mol above the reactant
C -0.433 0.708 -1.584
C -0.393 0.600 -0.066
N -1.702 0.255 0.491
C -1.567 -0.834 1.091
O -0.269 -1.414 1.054
C 0.465 -0.540 0.410
N 1.688 -0.837 0.083
Cl 1.780 1.309 2.047
H -0.759 -0.226 -2.039
H -1.130 1.494 -1.857
H 0.554 0.964 -1.963
H -0.023 1.513 0.402
H -2.285 -1.417 1.640
H 2.282 -0.011 0.020
H 2.108 -1.613 0.573

15
product, 0.3 kcal/mol relative to the reactant
C -0.420 0.786 -1.337
C -0.523 0.456 0.143
N -1.878 0.022 0.503
C -1.757 -1.148 0.959
O -0.488 -1.695 1.027
C 0.345 -0.712 0.547
N 1.598 -0.816 0.472
Cl 2.988 1.919 0.027
H -0.679 -0.085 -1.938
H -1.111 1.591 -1.574
H 0.593 1.098 -1.578
H -0.258 1.333 0.735
H -2.541 -1.795 1.315
H 2.512 0.706 0.190
H 1.937 -1.712 0.811

Bond lengths, start to saddle to product (Å; atoms in order): C6-Cl8 1.85, 2.80, 3.77; N7-H15 1.01, 1.01, 1.02; Cl8-H15 2.87, 3.29, 3.86